Computed reactant, transition state and product (gas phase, electronic energies; ±2 kJ/mol)

C=C(C=C=N)C(C)C → CC(C)C1=CC(=N)C1 (ring closure (ring of 4))

Reactant (Å):
C -0.894 1.548 0.153
C -0.460 0.354 -0.266
C -0.197 0.072 -1.690
C 0.058 1.006 -2.582
N 0.169 1.898 -3.414
C -0.184 -0.813 0.655
C 1.318 -1.106 0.700
C -0.727 -0.626 2.063
H -1.071 1.753 1.197
H -1.086 2.349 -0.550
H -0.186 -0.954 -2.033
H 1.119 2.203 -3.607
H -0.682 -1.683 0.213
H 1.516 -2.006 1.282
H 1.732 -1.246 -0.298
H 1.842 -0.273 1.168
H -0.224 0.196 2.572
H -0.557 -1.529 2.650
H -1.796 -0.420 2.054

Transition state (Å), 145 kJ/mol above it:
C -0.979 1.434 -0.189
C -0.499 0.119 -0.393
C -0.178 0.046 -1.753
C -0.014 1.388 -2.042
N 0.447 2.387 -2.611
C -0.186 -0.923 0.643
C 1.310 -1.243 0.669
C -0.683 -0.537 2.030
H -0.813 1.973 0.738
H -1.830 1.764 -0.765
H -0.120 -0.793 -2.433
H 1.300 2.212 -3.141
H -0.714 -1.829 0.324
H 1.520 -2.036 1.387
H 1.662 -1.560 -0.310
H 1.879 -0.360 0.961
H -0.144 0.334 2.404
H -0.519 -1.354 2.731
H -1.745 -0.298 2.021

Product (Å), at -9 kJ/mol:
C -0.579 1.569 -0.350
C -0.169 0.098 -0.422
C 0.216 0.158 -1.718
C -0.135 1.589 -1.816
N -0.128 2.533 -2.661
C -0.180 -0.985 0.609
C 1.243 -1.485 0.867
C -0.839 -0.518 1.901
H 0.012 2.199 0.315
H -1.641 1.761 -0.190
H 0.624 -0.561 -2.415
H 0.236 2.205 -3.555
H -0.761 -1.818 0.202
H 1.235 -2.299 1.592
H 1.705 -1.844 -0.050
H 1.860 -0.680 1.265
H -0.278 0.307 2.340
H -0.871 -1.327 2.629
H -1.860 -0.176 1.727

Changing bonds at start, saddle and product (Å; atoms numbered as listed): C1–C4 2.95, 2.09, 1.53